Computed reactions, easiest found (gas phase, no zero-point energy; reactants and products apart; closed-shell steps only; machine-learned potential)

C=C(N)[SiH2]C.S=CCC1CP1
1. C[SiH2]C(=N)C[C@H](S)C[C@@H]1CP1; Ea = 0.32 ± 0.03 eV   reaction energy -1.02 ± 0.03 eV


CCON1C(=O)NCC1C
1. CC1CNC(O)=N1.CC=O; Ea = 2.17 ± 0.03 eV   reaction energy -0.54 ± 0.03 eV
2. CCON1C(O)=NCC1C; Ea = 2.46 ± 0.03 eV   reaction energy +0.67 ± 0.03 eV
3. C=CCN/C(O)=N/OCC; Ea = 3.42 ± 0.03 eV   reaction energy +1.15 ± 0.03 eV


ClC1=C(Cl)C2(C1)NO2
1. O=C1NCC(Cl)=C1Cl; Ea = 1.60 ± 0.09 eV   reaction energy -3.76 ± 0.02 eV
2. C=C(Cl)/C(Cl)=C1\NO1; Ea = 1.69 ± 0.02 eV   reaction energy +0.21 ± 0.03 eV
3. [O-]/[NH+]=C1\CC(Cl)=C1Cl; Ea = 1.75 ± 0.03 eV   reaction energy -0.18 ± 0.02 eV
4. [O-]/[NH+]=C1/CC(Cl)=C1Cl; Ea = 1.81 ± 0.09 eV   reaction energy -0.10 ± 0.02 eV


C=C(OC)[C@H]1C[C@H]1C
1. C=CC/C=C(\C)OC; Ea = 1.76 ± 0.02 eV   reaction energy -0.15 ± 0.01 eV
2. C=CC/C=C(/C)OC; Ea = 2.22 ± 0.01 eV   reaction energy -0.07 ± 0.01 eV
3. COC1=CC(C)CC1; Ea = 2.54 ± 0.09 eV   reaction energy -0.99 ± 0.01 eV
4. C/C=C\C=C(/C)OC; Ea = 3.01 ± 0.09 eV   reaction energy -0.27 ± 0.01 eV
5. CCC(=O)[C@H]1C[C@H]1C; Ea = 3.18 ± 0.01 eV   reaction energy -1.03 ± 0.01 eV
6. C#C[C@H]1C[C@H]1C.CO; Ea = 3.51 ± 0.01 eV   reaction energy +1.47 ± 0.01 eV
7. C=C=C1CC1C.CO; Ea = 3.78 ± 0.01 eV   reaction energy +1.86 ± 0.01 eV